Computed reactant, transition state and product (gas phase, no zero-point energy; ±2 kJ/mol)

C=CN(C)C.[O-]O → [CH2-]C(OO)N(C)C (addition)

Start (Å)
C -1.98 0.70 0.35
C -1.07 0.55 -0.64
N 0.29 0.70 -0.57
C 1.08 -0.16 -1.44
C 0.87 0.86 0.75
H -1.70 0.87 1.38
H -3.03 0.63 0.11
H -1.42 0.31 -1.64
H 1.19 -1.15 -0.97
H 2.06 0.30 -1.59
H 0.58 -0.24 -2.41
H 1.91 1.16 0.63
H 0.84 -0.07 1.32
H 0.35 1.66 1.28
O 1.03 -2.28 0.75
O 0.00 -2.08 1.83
H -0.76 -1.86 1.28

Saddle point (Å), 37 kJ/mol above the start
C -1.77 0.47 0.52
C -0.79 -0.02 -0.36
N 0.50 0.59 -0.48
C 1.42 -0.20 -1.28
C 1.10 0.95 0.79
H -1.52 1.07 1.39
H -2.79 0.52 0.18
H -1.16 -0.31 -1.34
H 1.77 -1.10 -0.76
H 2.28 0.43 -1.54
H 0.92 -0.51 -2.20
H 2.07 1.41 0.60
H 1.24 0.07 1.44
H 0.46 1.67 1.31
O -0.28 -1.67 0.11
O -1.36 -2.17 0.94
H -1.81 -1.29 1.11

Product (Å), 25 kJ/mol from the start
C -1.83 0.38 0.62
C -0.77 -0.20 -0.23
N 0.49 0.51 -0.46
C 1.40 -0.23 -1.30
C 1.16 0.94 0.75
H -1.47 0.95 1.48
H -2.57 0.93 0.05
H -1.17 -0.42 -1.22
H 1.85 -1.10 -0.81
H 2.21 0.43 -1.63
H 0.87 -0.58 -2.19
H 2.01 1.57 0.48
H 1.53 0.10 1.36
H 0.47 1.52 1.36
O -0.33 -1.50 0.34
O -1.54 -2.15 0.83
H -2.05 -1.23 0.98

Bond lengths, start to saddle to product (Å; atoms in order): C2-O15 3.79, 1.79, 1.49